Isomers, calculated energies in kcal/mol (gas phase, no zero-point energy; best shapes found; from a machine-learned potential, ±0.6 kcal/mol)

| isomer | energy |
|---|---|
| N[C@@H]1OCN2CC[C@@H]12 | 0.0 |
| N=CC1CCN1CO | 9.8 |
| N/C=C1\CCN1CO | 11.2 |